Loss of hydrogen bromide: 6 computed examples (electronic energies, gas phase; products apart; closed-shell steps only; ±2 kJ/mol)

reaction energy, barrier in kJ/mol
C=C(C)/C(C)=C(\N)Br | Br.C=C(C)C(C)=C=N | 89 | 148
S=CC1(Br)CN1 | Br.S=CC1=NC1 | 110 | 175
OC1(CBr)CO1 | Br.O=C1COC1 | 60 | 190
C=C(F)C(Br)CC | Br.C=C(F)/C=C\C | 77 | 227
NCNC1=CCC(Br)CO1 | Br.NCNC1=CC=CCO1 | 75 | 238
C/N=C(S)\C(Br)=C(\C)OC | Br.C=NC(S)=C=C(C)OC | 128 | 267